Calculated reactions (electronic energies, gas phase; ±0.7 kcal/mol)

reactant: C=C(O)P(CBr)C(C)=C=O
product: C=C(O)P(Br)CC(C)=C=O
barrier: 40.3 kcal/mol

reactant: C=C(O)P(CBr)C(C)=C=O
product: CC1C(=O)CC(=O)P1CBr
barrier: 40.8 kcal/mol

reactant: C=C(O)P(CBr)C(C)=C=O
product: C=C1OC(=O)C(C)P1CBr
barrier: 41.1 kcal/mol

reactant: C=C(O)P(CBr)C(C)=C=O
product: C=C1OC(O)=C(C)P1CBr
barrier: 46.6 kcal/mol

reactant: C=C(O)P(CBr)C(C)=C=O
product: CC#COC/C(O)=P/CBr
barrier: 57.1 kcal/mol

reactant: C=C(O)P(CBr)C(C)=C=O
product: CC(=O)P(CBr)C(C)=C=O
barrier: 57.4 kcal/mol